Isomers by computed energy, kcal/mol (electronic energies, gas phase; best shapes found; machine-learned potential, ±0.5 kcal/mol)

isomer,energy
CP(C)/C=C/C(O)S(C)=O,0.0
[CH2-][S+](O)C(O)/C=C/P(C)C,29.6
CP(C)/C=[C-]/C(O)[S+](C)O,66.7

isomer,energy
C=C1COC1=S,0.0
C=C=C1OCS1,29.3
C=C[C-]1OC=[S+]1,38.2

isomer,energy
[O-]/[NH+]=C(/Cl)C1=CC1F,0.0
O=N[C@@H](Cl)C1=C[C@@H]1F,8.4
ON1[C@@H](Cl)[C@@]12C=C2F,30.4

isomer,energy
FCC1(F)CCSC1,0.0
FCC1(CF)CCS1,18.2
F/C=C(\CF)CCS,21.8
FCC(=CCS)CF,23.2
C=C(CF)SCCF,24.4

isomer,energy
N[C@@H]1C[C@@H](N)[SiH2]N1,0.0
N=CCC(N)[SiH2]N,7.7
N/C=C/C(N)[SiH2]N,7.8
NC[C@@H]1N[C@H]1[SiH2]N,19.1

isomer,energy
C=C(CO)C(O)F,0.0
C[C@@]1([C@@H](O)F)CO1,5.6
C[C@@]1([C@H](O)F)CO1,7.1
C[C@@]1(CO)O[C@H]1F,9.7
OCC(=CF)CO,9.8
OC[C@@]1(F)C[C@H]1O,15.7